Calculated reactions, lowest barriers found (electronic energies, gas phase; reactants and products apart)

**C=CONC=O.O=CC=C=CCl**

| product | reaction energy (eV) | barrier (eV) | kind |
|---|---|---|---|
| O=CNOC1COC=C/C1=C\Cl | -2.07 ± 0.04 | 1.06 ± 0.04 | [4+2] cycloaddition |

**O=C(O)CSOC(F)=S**

| product | reaction energy (eV) | barrier (eV) | kind |
|---|---|---|---|
| O=C(O)CSSC(=O)F | -1.49 ± 0.03 | 1.05 ± 0.03 | [1,3] shift of a group |
| OC1=CSOC(F)(S)O1 | 0.85 ± 0.03 | 2.07 ± 0.03 |  |
| O=C(O)C=S.OC(F)=S | 0.13 ± 0.03 | 2.36 ± 0.03 |  |
| OC(O)=CSOC(F)=S | 0.64 ± 0.03 | 2.95 ± 0.03 | [1,3] hydrogen shift |
| C=S.O=C(O)OC(F)=S | 0.66 ± 0.03 | 3.13 ± 0.03 |  |

**C=C(SC)C1C(=C)N1N**

| product | reaction energy (eV) | barrier (eV) | kind |
|---|---|---|---|
| C=C(/C=C(\C)SC)N=N | -1.24 ± 0.03 | 0.54 ± 0.03 |  |
| C=CC(N=N)C(=C)SC | -0.89 ± 0.03 | 1.91 ± 0.09 |  |

**CC[C@@H](F)[C@@](C)(F)C(C)(O)O**

| product | reaction energy (eV) | barrier (eV) | kind |
|---|---|---|---|
| CC[C@@H](F)[C@@](C)(F)C(C)=O.O | 0.31 ± 0.03 | 2.21 ± 0.03 | loss of water |
| C/C=C\C(C)(F)C(C)(O)O.F | 0.61 ± 0.03 | 2.87 ± 0.03 | loss of hydrogen fluoride |
| C.CC[C@@H](F)[C@@](C)(F)C(=O)O | -0.03 ± 0.03 | 3.58 ± 0.04 | loss of methane |